Computed reactions and their energies (gas phase, electronic energies; products apart; ±3 kJ/mol)

Start: CC1=NCC(C)(Cl)OS1
1. CC1=CN=C(C)SO1.Cl; reaction energy 70 kJ/mol  (loss of hydrogen chloride)
2. C=NC(C)=S.CC(=O)Cl; reaction energy 36 kJ/mol  (retro-[4+2] cycloaddition)
3. C=C1CN=C(C)SO1.Cl; reaction energy 98 kJ/mol  (loss of hydrogen chloride)
4. C=C1NCC(C)(Cl)OS1; reaction energy 52 kJ/mol  ([1,3] hydrogen shift)
Start: CC1=C[C@]23S[C@]12OC3=N
1. CC1=CC(=C=N)SC1=O; reaction energy -325 kJ/mol